Easiest reactions found, calculated (electronic energies, gas phase; relative to separate molecules; products apart, ions in contact; closed-shell steps only; from a machine-learned potential)

# C1=C(C2CO2)C1.F

| product | reaction energy (eV) | barrier (eV) | kind |
|---|---|---|---|
| FC1(C2CO2)CC1 | -1.61 ± 0.02 | 1.78 ± 0.02 | addition |
| F[C@H]1C[C@@H]1[C@H]1CO1 | -1.55 ± 0.02 | 1.96 ± 0.02 | addition |
| F[C@H]1C[C@@H]1[C@@H]1CO1 | -1.56 ± 0.02 | 1.99 ± 0.02 | addition |
| OC(CF)C1=CC1 | -1.04 ± 0.02 | 2.00 ± 0.02 |  |

# CC(=O)C1=CC1.c1cc[nH]c1

| product | reaction energy (eV) | barrier (eV) | kind |
|---|---|---|---|
| CC(=O)[C@]12C[C@H]1[C@H]1C=C[C@@H]2N1 | -1.13 ± 0.03 | 0.57 ± 0.03 | [4+2] cycloaddition |
| CC(=O)C1=C[C@H]1[C@H]1C=CNC1 | 0.04 ± 0.03 | 1.54 ± 0.03 | addition |

# C#CC(O)(/C=C/PN)CO

| product | reaction energy (eV) | barrier (eV) | kind |
|---|---|---|---|
| C=C=C(O)/C=C/PN.C=O | 0.73 ± 0.03 | 2.00 ± 0.03 | loss of formaldehyde |
| C#C.NP/C=C/C(=O)CO | 0.43 ± 0.03 | 3.02 ± 0.03 | loss of acetylene |
| C#C[C@]1(O)CO[C@H](PN)C1 | -0.34 ± 0.03 | 3.09 ± 0.03 |  |
| C#C[C@]1(O)CO[C@H]1CPN | 0.41 ± 0.03 | 3.10 ± 0.03 |  |
| C#CC(=O)C(CO)CPN | -0.40 ± 0.03 | 3.21 ± 0.03 |  |
| C=C1OCC1(O)/C=C/PN | -0.41 ± 0.03 | 3.39 ± 0.03 |  |
| C#CC(=O)CO.C=CPN | 0.59 ± 0.03 | 3.50 ± 0.03 |  |
| NP/C=C/C1(O)C=COC1 | -1.07 ± 0.03 | 3.56 ± 0.03 |  |

# C[C@]12CC1=CN[C@@H]2Cl

| product | reaction energy (eV) | barrier (eV) | kind |
|---|---|---|---|
| CC12C=NC=C1C2.Cl | 0.31 ± 0.03 | 0.67 ± 0.02 | loss of hydrogen chloride |
| C=C1C=NC=C1C.Cl | -1.66 ± 0.03 | 0.86 ± 0.03 | loss of hydrogen chloride |
| C=C1CC=CNC1Cl | -2.22 ± 0.02 | 1.75 ± 0.03 |  |
| C[C@@H]1C=C=CN[C@@H]1Cl | -0.46 ± 0.03 | 1.82 ± 0.03 |  |

# Fc1ccc(C2=CC2)cc1.S

| product | reaction energy (eV) | barrier (eV) | kind |
|---|---|---|---|
| FC1=CC(S)C(=C2CC2)C=C1 | -0.13 ± 0.03 | 1.35 ± 0.09 | addition |
| Fc1ccc(C2(S)CC2)cc1 | -1.81 ± 0.03 | 1.40 ± 0.09 | addition |
| Fc1ccc([C@H]2C[C@@H]2S)cc1 | -1.78 ± 0.03 | 2.05 ± 0.03 | addition |
| F[C@@H]1C=C[C@](S)(C2=CC2)C=C1 | 0.88 ± 0.03 | 2.44 ± 0.04 | addition |
| FC1=CC=C(C2=CC2)CC1S | 0.44 ± 0.03 | 2.53 ± 0.03 | addition |
| FC1(S)C=CC(C2=CC2)=CC1 | 0.50 ± 0.03 | 2.68 ± 0.03 | addition |

# CCC(=N)[Si](N)(N)C(C)O

| product | reaction energy (eV) | barrier (eV) | kind |
|---|---|---|---|
| CC/C=N/[Si](N)(N)C(C)O | -0.57 ± 0.03 | 3.75 ± 0.09 |  |
| CC.CC(O)[Si](N)(N)C#N | -0.24 ± 0.03 | 4.14 ± 0.03 | loss of ethane |

# Br.OCC1=CC1

| product | reaction energy (eV) | barrier (eV) | kind |
|---|---|---|---|
| C=C(CO)CBr | -2.28 ± 0.02 | 0.82 ± 0.02 |  |
| Br.CC=C=CO | -0.95 ± 0.02 | 0.92 ± 0.02 |  |
| C/C(=C\Br)CO | -2.30 ± 0.02 | 1.33 ± 0.02 |  |

# C=C/C=C\OC.CSC1=CC1

| product | reaction energy (eV) | barrier (eV) | kind |
|---|---|---|---|
| CO[C@H]1C=CC[C@H]2C[C@]21SC | -2.81 ± 0.03 | 0.76 ± 0.03 | [4+2] cycloaddition |

# CC1=NC(C)C=C1O

| product | reaction energy (eV) | barrier (eV) | kind |
|---|---|---|---|
| CC1=NC(C)=C(O)C1 | 0.08 ± 0.02 | 1.45 ± 0.02 | [1,5] hydrogen shift |
| Cc1cc(O)c(C)[nH]1 | -0.32 ± 0.02 | 1.62 ± 0.02 | [1,5] hydrogen shift |
| CC1=C(O)C(C)C=N1 | 0.27 ± 0.02 | 2.17 ± 0.02 | [1,5] shift of a group |
| CC1=NC(C)CC1=O | -0.37 ± 0.02 | 2.95 ± 0.03 | [1,3] hydrogen shift |

# OC#C[SiH3].OCNC1=CON1

| product | reaction energy (eV) | barrier (eV) | kind |
|---|---|---|---|
| O=C=C[SiH3].OC/N=C1/CON1 | -1.75 ± 0.03 | 0.12 ± 0.03 |  |

# C1=C(c2cccs2)C1.O=[O+][O-]

| product | reaction energy (eV) | barrier (eV) | kind |
|---|---|---|---|
| c1csc([C@]23C[C@H]2OOO3)c1 | -3.11 ± 0.03 | -0.05 ± 0.03 | [3+2] cycloaddition |
| C1=C(C2=C[C@H]3OOO[C@H]3S2)C1 | -1.53 ± 0.04 | 0.33 ± 0.04 | [3+2] cycloaddition |
| C1=C[C@H]2OOO[C@@]2(C2=CC2)S1 | -1.39 ± 0.03 | 0.41 ± 0.03 | [3+2] cycloaddition |
| C1=CC(=C2C=C2)[S+]=C1.[O-]OO | 0.57 ± 0.09 | 0.75 ± 0.09 | hydrogen transfer between molecules |

# CBC.CC(C)(C)C1=CC1

| product | reaction energy (eV) | barrier (eV) | kind |
|---|---|---|---|
| CB(C)[C@H]1C[C@@H]1C(C)(C)C | -2.64 ± 0.03 | -0.09 ± 0.03 | addition |
| C=C(C(C)BC)C(C)(C)C | -2.16 ± 0.03 | 0.59 ± 0.03 |  |
| C=C(CB(C)C)C(C)(C)C | -2.72 ± 0.03 | 1.04 ± 0.03 |  |
| CBCC1(C(C)(C)C)CC1 | -1.84 ± 0.03 | 2.10 ± 0.09 | addition |